Loss of formaldehyde: 10 computed examples (gas phase, no zero-point energy; products apart; closed-shell steps only; ±0.6 kcal/mol)

(barrier, reaction energy; kcal/mol)
C/C(=C\CCO)C(C)C>>C=CC(C)C(C)C.C=O  49  22
C=CC(=S)NCO>>C=CC(N)=S.C=O  59  21
C=CC(C)(OC)C(=C)CC>>C=C(CC)/C(C)=C/C.C=O  46  6
CN(/N=C/Cl)OCO>>C/N=N/C(O)Cl.C=O  53  -15
CC1CC(CO)=N1>>C=O.[C-]#[N+]C(C)C  77  16
C[C@@H]1CC(=O)[C@@H](C=O)C(F)=N1>>C=O.CC1=NC(F)=CC(=O)C1  55  22
CN(/N=C/Cl)OCO>>C=O.CN(O)/N=C/Cl  53  18
C=C1NOCC1CO>>C=O.CC1=CCON1  38  19
BC(CC)(CO)CCC>>BC(CC)CCC.C=O  89  18
CO/C(C)=C/C(N)OC>>C=O.COC(C)/C=C/N  48  15